Partners for CC(=C=O)C(=O)O: lowest computed barriers found (electronic energies, gas phase; relative to separate molecules; ±2 kJ/mol)

- silane → CC([SiH3])(C=O)C(=O)O (barrier 124 kJ/mol, reaction energy -101 kJ/mol)
- formic acid → CC(=C=O)C(O)(O)OC=O (barrier 78 kJ/mol, reaction energy 42 kJ/mol)
- dimethylborane → CB(C)C(C)(C=O)C(=O)O (barrier 31 kJ/mol, reaction energy -118 kJ/mol)
- phosphine → C/C(C(=O)O)=C(/O)P (barrier 165 kJ/mol, reaction energy -72 kJ/mol)
- hydrogen fluoride → CC(C(=O)F)=C(O)O (barrier 6 kJ/mol, reaction energy -69 kJ/mol)
- phosphaethene → CPOC(=O)C(C)=C=O (barrier 52 kJ/mol, reaction energy -141 kJ/mol)